NC(=O)CO with 7 partners: lowest computed barriers found (electronic energies, gas phase; reactants and products apart; ±2 kJ/mol)

| partner | products | barrier (kJ/mol) | reaction energy (kJ/mol) |
|---|---|---|---|
| formic acid | NC(O)(CO)OC=O | 30 | 15 |
| phenol | N=C(O)CO.Oc1ccccc1 | 53 | 53 |
| phosphaethene | CPOC(=N)CO | 79 | -85 |
| vinyl alcohol | NC(O)(CO)CC=O | 98 | -39 |
| hydrogen fluoride | NC(O)(F)CO | 120 | 7 |
| cyclopentadiene | NC(O)(CO)C1C=CC=C1 | 136 | 5 |
| silane | NC(=O)CO[SiH3].[H][H] | 174 | -67 |